Substituent effects on [R]C(=C)C1CC1, calculated (gas phase, electronic energies; closed-shell steps only; lowest routes found; from a machine-learned potential, ±1.5 kcal/mol)

R = tert-butyl: C=C(C1CC1)C(C)(C)C → C=C(C)C(=C)C(C)(C)C

barrier relative to R = H, reaction energy (kcal/mol)
trimethylsilyl: 1, -9
methylthio: 0, -10
tert-butyl: 2, -7
H: 0, -11
4-pyridyl: 1, -10
methyl: 1, -11
dimethylphosphino: 2, -10
chloromethyl: 2, -10
4-cyanophenyl: 0, -10
dihydroxyboryl: 3, -9
chloro: 1, -10
(R = H: 71 kcal/mol)